Easiest reactions found, calculated (gas phase, no zero-point energy; reactants and products apart; closed-shell steps only)

C/C=N/C(=C=CN)OOC
  C/C=N/C(=O)/C=C\N.C=O   energy change -89.0 ± 0.7 kcal/mol   activation energy 10.2 ± 0.7 kcal/mol
  COOC1=NC(C)/C1=C\N   energy change -17.1 ± 0.7 kcal/mol   activation energy 24.4 ± 0.7 kcal/mol
C#CC(O)CS.NC1C=CCO1
  N[C@H]1C[C@@H](C=C=C(O)CS)CO1   energy change -28.6 ± 0.8 kcal/mol   activation energy 29.9 ± 0.8 kcal/mol
  N[C@H]1OCC[C@@H]1C=C=C(O)CS   energy change -28.3 ± 0.8 kcal/mol   activation energy 34.9 ± 0.9 kcal/mol
  C#C[C@H](CS)O[C@@H]1CCO[C@H]1N   energy change -12.4 ± 0.8 kcal/mol   activation energy 54.1 ± 0.8 kcal/mol
BrC1=NCNC1.N=CC[SiH2]O
  N=CC[SiH2]OC1(Br)CNCN1   energy change -11.3 ± 0.8 kcal/mol   activation energy 33.3 ± 0.8 kcal/mol
  N[C@H](C[SiH2]O)[C@@]1(Br)CNC=N1   energy change -32.4 ± 0.8 kcal/mol   activation energy 34.3 ± 0.8 kcal/mol
  C=NCC#N.NC(Br)C[SiH2]O   energy change -2.0 ± 0.8 kcal/mol   activation energy 36.3 ± 0.8 kcal/mol
  N[C@H](C[SiH2]O)[C@H]1N=C(Br)CN1   energy change -23.1 ± 0.8 kcal/mol   activation energy 79.5 ± 0.8 kcal/mol
CC1CC2(CC2)C1
  C/C=C/C1(C)CC1   energy change -8.4 ± 0.3 kcal/mol   activation energy 77.0 ± 2.0 kcal/mol
  CC=C1CC(C)C1   energy change -8.7 ± 0.3 kcal/mol   activation energy 99.2 ± 0.3 kcal/mol
  CC(C)CC1=CC1   energy change 17.7 ± 0.3 kcal/mol   activation energy 109.5 ± 0.3 kcal/mol
CC[C@H]1C=C(N)[C@H](C)O1
  C=C/C(N)=C\C(O)CC   energy change 10.7 ± 0.6 kcal/mol   activation energy 67.8 ± 0.6 kcal/mol
  C/C=C/C=C(/N)C(C)O   energy change 6.5 ± 0.7 kcal/mol   activation energy 67.9 ± 0.6 kcal/mol
  CC.Cc1occc1N   energy change 8.4 ± 0.6 kcal/mol   activation energy 73.1 ± 0.6 kcal/mol
  C.CCc1cc(N)co1   energy change 6.0 ± 0.6 kcal/mol   activation energy 74.9 ± 0.6 kcal/mol
  CC[C@@H]1O[C@@]2(C)[C@@H]1[C@@H]2N   energy change 36.0 ± 0.6 kcal/mol   activation energy 82.8 ± 0.7 kcal/mol
F[C@]12CO[C@H]1CCO2
  OCC1(F)C=CCO1   energy change -12.5 ± 0.6 kcal/mol   activation energy 64.5 ± 0.6 kcal/mol
  C1CC2=C(CO2)O1.F   energy change 54.3 ± 0.6 kcal/mol   activation energy 79.4 ± 0.6 kcal/mol
  C=C[C@@H]1OC[C@@]1(O)F   energy change 7.8 ± 0.6 kcal/mol   activation energy 80.1 ± 0.6 kcal/mol
  C1=C2OCCC2O1.F   energy change 45.4 ± 0.6 kcal/mol   activation energy 80.3 ± 0.6 kcal/mol
  OCCC1OC=C1F   energy change 26.5 ± 0.6 kcal/mol   activation energy 87.9 ± 0.6 kcal/mol
CC#C/C=C(\BO)C(C)C
  C/C=C1\C=C(C(C)C)BO1   energy change -23.0 ± 0.7 kcal/mol   activation energy 61.3 ± 0.7 kcal/mol
  CC#CCC1(C(C)C)BO1   energy change 31.2 ± 0.7 kcal/mol   activation energy 71.0 ± 0.7 kcal/mol
OC1(O)SPOC1CCl
  O=C(O)C(CCl)OPS   energy change -6.4 ± 0.6 kcal/mol   activation energy 30.5 ± 0.6 kcal/mol
  O=C(O)C(O)CCl.P=S   energy change 19.3 ± 0.6 kcal/mol   activation energy 36.1 ± 0.6 kcal/mol
  O.O=C1SPOC1CCl   energy change 1.9 ± 0.7 kcal/mol   activation energy 44.6 ± 0.6 kcal/mol
  CC1(Cl)OPSC1(O)O   energy change -3.5 ± 0.6 kcal/mol   activation energy 60.1 ± 0.7 kcal/mol
  OC1(O)SPOCC1Cl   energy change -3.2 ± 0.6 kcal/mol   activation energy 60.4 ± 0.6 kcal/mol
  C=C1OPSC1(O)O.Cl   energy change 18.4 ± 0.6 kcal/mol   activation energy 68.8 ± 0.6 kcal/mol
  OC1(O)CC(Cl)OPS1   energy change -2.3 ± 0.6 kcal/mol   activation energy 77.3 ± 0.7 kcal/mol